Loss of hydrogen cyanide: 8 computed examples (gas phase, electronic energies; products apart; closed-shell steps only)

barrier, reaction energy in kcal/mol
C=NN(C)C#CCS>>C#N.CN=C=CCS  32.0 ± 0.6  -25.8 ± 0.6
N=CSCN>>C#N.[NH3+]C[S-]  34.1 ± 0.3  37.8 ± 0.4
C=C=C(ON=C)C(C)=N>>C#N.C=C=C(O)C(C)=N  35.8 ± 2.1  -30.0 ± 0.6
C=NCC1=CC1=S>>C#N.C=C1CC1=S  48.2 ± 0.6  8.2 ± 0.5
CC/C(C)=N/C(C)C=N>>C#N.C[CH-]/[NH+]=C(\C)CC  54.5 ± 0.6  44.9 ± 0.7
CC/C(C)=N/C(C)C=N>>C#N.C/C=N\C(C)CC  54.5 ± 0.6  13.0 ± 0.6
C=NC(=C=NC)OC>>C#N.CNC#COC  55.1 ± 0.6  24.9 ± 0.6
N=CSCN>>C#N.NCS  66.3 ± 0.3  13.5 ± 0.3